Isomers, calculated energies in kJ/mol (gas phase, no zero-point energy; best shapes found)

| isomer | energy |
|---|---|
| CP(C)(C)=O | 0 |
| C=P(C)(C)O | 153 ± 2 |
| C[PH]1(C)CO1 | 295 ± 1 |

| isomer | energy |
|---|---|
| C[C@@H]1CB[C@@H](C)OC1 | 0 |
| B[C@@]1(C)C[C@@H](C)CO1 | 47 ± 2 |
| C[BH2-]C1=[O+]CC(C)C1 | 83 ± 2 |
| B=C(C)CC(C)CO | 153 ± 2 |

| isomer | energy |
|---|---|
| CCN(C)CO[SiH](C)CC | 0 |
| CCN(C)CCO[SiH](C)C | 8 ± 3 |
| CCN(C)COC[SiH](C)C | 143 ± 3 |

| isomer | energy |
|---|---|
| CC[C@@]1(C)O[C@@H](C)S[C@]1(N)Cl | 0 |
| CC[C@@](C)(O[C@@H](C)S)C(=N)Cl | 50 ± 3 |
| CC[C@@H](C)O[C@@H](C)SC(=N)Cl | 57 ± 3 |

| isomer | energy |
|---|---|
| CC1CC(=O)CC1(C)C | 0 |
| CC1=C(C)CC(C)(O)C1 | 36 ± 2 |
| CC(=O)CC(C)=C(C)C | 68 ± 2 |
| C=C(C)C(C)(C)C(C)=O | 71 ± 2 |

| isomer | energy |
|---|---|
| CC(C)(C=N)C(Br)=C=N | 0 |
| CC(C)(C=N)C1N=C1Br | 54 ± 3 |
| CC(C)(C=N)C1=C(Br)N1 | 191 ± 3 |
| CC(C)(C=[NH2+])C1=C(Br)[N-]1 | 277 ± 3 |

| isomer | energy |
|---|---|
| CNC(=O)C#C[SiH3] | 0 |
| C/N=C(/O)C#C[SiH3] | 51 ± 2 |
| OC1=C=C([SiH3])CN1 | 121 ± 2 |

| isomer | energy |
|---|---|
| O=CC1C=CCN1 | 0 |
| C1=C[C@H]2CN[C@@H]1O2 | 41 ± 2 |
| C1=C[C@H]2O[C@H]2NC1 | 56 ± 2 |
| [C-]1=C[C@H]2C[NH2+][C@@H]1O2 | 297 ± 2 |

| isomer | energy |
|---|---|
| NC1N=CC(=O)CS1 | 0 |
| NC1N=C=C(O)CS1 | 181 ± 2 |
| NC1=N[C]C(O)CS1 | 187 ± 2 |

| isomer | energy |
|---|---|
| CCC(=O)C(N)=S | 0 |
| CC(C=O)C(N)=S | 25 ± 2 |
| C/C=C(\O)C(N)=S | 29 ± 2 |
| CCC(=O)C(=N)S | 59 ± 2 |
| CCC1(O)SC1=N | 120 ± 2 |